Calculated reaction energies (gas phase, electronic energies; reactants and products apart; closed-shell steps only; machine-learned potential)

reaction, reaction energy (kJ/mol)
CC(F)OCF -> C=COCF.F | 92 ± 2
CC(F)OCF -> C=CF.OCF | 125 ± 2
CC(F)OCF -> C=O.CC(F)F | 70 ± 2
CC(F)OCF -> CC(=O)F.CF | 5 ± 2
CNNC(=O)OOCOO -> CNNC(=O)O.O=COO | -271 ± 3
CNNC(=O)OOCOO -> CNNC(=O)OC(O)OO | -266 ± 3
CNNC(=O)OOCOO -> CNN=C=O.OOCOO | 153 ± 3
CNNC(=O)OOCOO -> C=N.N=C(O)OOCOO | 85 ± 3
CNNC(=O)OOCOO -> CN/N=C(/O)OOCOO | 101 ± 3
C[C@@]12NSC[C@@H]1[C@@H](S)O2 -> CC1=CCSN1.O=CS | 40 ± 3
C[C@@]12NSC[C@@H]1[C@@H](S)O2 -> C[C@@]1(O)NSC[C@@H]1C=S | -22 ± 3
C[C@@]12NSC[C@@H]1[C@@H](S)O2 -> CC(=O)NSC/C=C/S | -51 ± 3
C[C@@]12NSC[C@@H]1[C@@H](S)O2 -> CC1=NSCCC(S)O1 | -19 ± 3
CCO/C(C)=N/CO -> C=C.CC(=O)NCO | 8 ± 2
CCO/C(C)=N/CO -> C=NC(=C)OCC.O | 97 ± 2
CC(N)(Cl)Br -> Br.CC(=N)Cl | 43 ± 2
CC(N)(Cl)Br -> CC(=N)Br.Cl | 38 ± 1
CC(N)(Cl)Br -> Br.C=C(N)Cl | 82 ± 2
CC(=C1CC1)C(C)(C)C -> C=C(C)C(=C)C(C)(C)C | -64 ± 2
CC(=C1CC1)C(C)(C)C -> CC(C)(C)C1CC12CC2 | 20 ± 2
C=C1C=CNO1.CCC(=S)N=S -> CC/C(=N/S)SCc1ccno1 | -270 ± 4
CC[C@@H](S)C[C@H](C)O -> C/C=C\C(S)CC.O | 60 ± 2
CC[C@@H](S)C[C@H](C)O -> CC(C)O.CCC=S | 94 ± 2
CC[C@@H](S)C[C@H](C)O -> CCC(=S)CC(C)O.[H][H] | 129 ± 2
CC[C@@H](S)C[C@H](C)O -> CC.CC(O)CC=S | 96 ± 2
CC[C@@H](S)C[C@H](C)O -> C.CCC(S)CC=O | 55 ± 2
CC[C@@H](S)C[C@H](C)O -> CC=O.CCC(C)S | 59 ± 2
CCC(C)C#CNC -> C=C.CC=C=CNC | 98 ± 2
CCC(C)C#CNC -> CNC1=CC(C)CC1 | -149 ± 2
CCC(C)C#CNC -> CNC=C1[C@@H](C)[C@@H]1C | 1 ± 2
C[Si]1(O)CO[SiH2]1 -> CO[SiH2][Si](C)=O | 60 ± 2
C[Si]1(O)CO[SiH2]1 -> C.O=[Si]1CO[SiH2]1 | 158 ± 2
C[Si]1(O)CO[SiH2]1 -> C[Si]1(CO)O[SiH2]1 | 88 ± 2
C[Si]1(O)CO[SiH2]1 -> CO/[SiH]=[Si](/C)O | 113 ± 2
C=C/N=C(\Cl)OC(=O)F -> C=CN(C(=O)F)C(=O)Cl | -58 ± 3
C=C/N=C(\Cl)OC(=O)F -> C=CN=C=O.O=C(F)Cl | -5 ± 3
C=C/N=C(\Cl)OC(=O)F -> O=C(F)OC1(Cl)CC=N1 | 27 ± 3
C=C1N2C(=C)C12Cl -> C=C=NC(Cl)=C=C | -89 ± 2
C=C1N2C(=C)C12Cl -> C=C1N=C2CC12Cl | 115 ± 2
C=C1N2C(=C)C12Cl -> C#CC1(Cl)NC1=C | -18 ± 2
C=C1N2C(=C)C12Cl -> ClC12N3[C@@]14CC[C@]324 | 143 ± 2